[1,4] hydrogen shift: 10 computed examples (gas phase, electronic energies; closed-shell steps only; machine-learned potential)

barrier, reaction energy in kJ/mol
C[BH2-]C([N+]#N)C1CC1 | CBC(N=N)C1CC1 | 103 ± 2 | -28 ± 2
C=C(N)C(=S)COC | CO/C=C(\[S-])C(C)=[NH2+] | 189 ± 2 | 0 ± 2
C=N/C=C(\O)CCC | C=[NH+]/C=C(\[O-])CCC | 77 ± 2 | 44 ± 2
OC(=[OH+])C1(F)[BH2-]S1 | O=C(O)C1(F)[BH2-][SH+]1 | 20 ± 2 | -33 ± 2
CS/C=C1\CCO1 | CSCC1=[O+][CH-]C1 | 358 ± 2 | 211 ± 2
CC/C=N/CC(=O)P | CC/C=[NH+]/CC([O-])=P | 126 ± 2 | 116 ± 2
C=N/C(O)=C(\F)SCC | CC/[S+]=C(F)/C([O-])=N/C | 229 ± 3 | 104 ± 3
C=C(O)C(=C)N=O | C=C([O-])C(C)=[N+]=O | 228 ± 9 | 72 ± 9
N#CC[SiH2]C#N | [N-]=C=[SiH]CC#[NH+] | 295 ± 2 | 210 ± 2
BC(=C)C1=CNC1C | [BH2-]=C(C)C1=C(C)[NH+]=C1 | 319 ± 9 | 149 ± 9